Computed reactions, easiest found (gas phase, electronic energies; reactants and products apart; closed-shell steps only; machine-learned potential)

reactant: CC1CC2=C(C2)C1
product: C=C1C=CC(C)C1
barrier: 60 ± 1 kcal/mol
reaction energy: -59 ± 1 kcal/mol

reactant: CC1CC2=C(C2)C1
product: CC1C=C2CC2=C1.[H][H]
barrier: 67 ± 1 kcal/mol
reaction energy: 39 ± 1 kcal/mol

reactant: CC1CC2=C(C2)C1
product: CC1C=C2C=C2C1.[H][H]
barrier: 79 ± 1 kcal/mol
reaction energy: 46 ± 1 kcal/mol

reactant: CC(=O)O/C(C)=[NH+]\[SiH2]Cl
product: CC(=O)[NH+]([SiH2]Cl)C(C)=O
barrier: 31 ± 1 kcal/mol
reaction energy: 23 ± 1 kcal/mol

reactant: C=C(CCN)C(C)OCC
product: C/C=C(/C)CCN.CC=O
barrier: 48 ± 1 kcal/mol
reaction energy: 4 ± 1 kcal/mol

reactant: C=C(CCN)C(C)OCC
product: C/C=C(\C)CCN.CC=O
barrier: 50 ± 1 kcal/mol
reaction energy: 5 ± 1 kcal/mol

reactant: C=C(CCN)C(C)OCC
product: C=C(C)C(C)OCC.C=N
barrier: 51 ± 1 kcal/mol
reaction energy: 21 ± 1 kcal/mol

reactant: C=C(CCN)C(C)OCC
product: CCCC(CCN)C(C)=O
barrier: 91 ± 1 kcal/mol
reaction energy: -22 ± 1 kcal/mol

reactant: C=C(CCN)C(C)OCC
product: CCO[C@H](C)[C@@H]1CCNC1
barrier: 103 ± 1 kcal/mol
reaction energy: -9 ± 1 kcal/mol

reactant: COC1=CC=CSC1F
product: COC1=C[S+](F)C=C[CH-]1
barrier: 35 ± 1 kcal/mol
reaction energy: 17 ± 1 kcal/mol

reactant: COC1=CC=CSC1F
product: COC(/C=C\C=S)=C/F
barrier: 43 ± 1 kcal/mol
reaction energy: 25 ± 1 kcal/mol

reactant: COC1=CC=CSC1F
product: COC1=C(F)SCC=C1
barrier: 57 ± 1 kcal/mol
reaction energy: 12 ± 1 kcal/mol

reactant: COC1=CC=CSC1F
product: C[S+]1C=CC=C([O-])C1F
barrier: 61 ± 2 kcal/mol
reaction energy: 28 ± 1 kcal/mol

reactant: COC1=CC=CSC1F
product: COC1=CCC=[S+][C-]1F
barrier: 65 ± 1 kcal/mol
reaction energy: 44 ± 1 kcal/mol

reactant: COC1=CC=CSC1F
product: F[C@H]1SCC=C[C@@]12CO2
barrier: 80 ± 1 kcal/mol
reaction energy: 11 ± 1 kcal/mol

reactant: COC1=CC=CSC1F
product: CO.FC1C#CC=CS1
barrier: 82 ± 1 kcal/mol
reaction energy: 71 ± 1 kcal/mol

reactant: C[C@H](N)O/C=C1\OCC[C@H]1C
product: CC1CCO/C1=C\O.CC=N
barrier: 44 ± 1 kcal/mol
reaction energy: 14 ± 1 kcal/mol

reactant: C[C@H](N)O/C=C1\OCC[C@H]1C
product: C=CN.CC1CCO/C1=C\O
barrier: 47 ± 1 kcal/mol
reaction energy: 17 ± 1 kcal/mol

reactant: C1=C2CCC(C2)O1
product: O=C[C@]12CC[C@H]1C2
barrier: 23 ± 1 kcal/mol
reaction energy: -33 ± 1 kcal/mol

reactant: CPN/C(C)=C\N(C)O
product: C/N=C/C(C)=N/PC.O
barrier: 19 ± 1 kcal/mol
reaction energy: -28 ± 1 kcal/mol

reactant: CN1CCOC1(N)O
product: CN(CCO)C(N)=O
barrier: 33 ± 1 kcal/mol
reaction energy: -14 ± 1 kcal/mol

reactant: CN1CCOC1(N)O
product: CN1CCOC1=N.O
barrier: 37 ± 1 kcal/mol
reaction energy: 5 ± 1 kcal/mol

reactant: CN1CCOC1(N)O
product: CN1CCOC1=O.N
barrier: 38 ± 1 kcal/mol
reaction energy: -9 ± 1 kcal/mol

reactant: CN1CCOC1(N)O
product: CN(CCO)C(=N)O
barrier: 58 ± 1 kcal/mol
reaction energy: 2 ± 1 kcal/mol

reactant: CN1CCOC1(N)O
product: CNCCOC(N)=O
barrier: 63 ± 1 kcal/mol
reaction energy: -11 ± 1 kcal/mol

reactant: C=C(F)OC(CC)CCl
product: C/C=C/CCl.CC(=O)F
barrier: 37 ± 1 kcal/mol
reaction energy: -10 ± 1 kcal/mol

reactant: C=C(F)OC(CC)CCl
product: CC(=O)F.CC/C=C/Cl
barrier: 38 ± 1 kcal/mol
reaction energy: -9 ± 1 kcal/mol

reactant: C=C(F)OC(CC)CCl
product: CC(=O)F.CC/C=C\Cl
barrier: 41 ± 1 kcal/mol
reaction energy: -9 ± 1 kcal/mol

reactant: C=C(F)OC(CC)CCl
product: C=C(O)F.CC/C=C\Cl
barrier: 64 ± 1 kcal/mol
reaction energy: 16 ± 1 kcal/mol

reactant: C=C(F)OC(CC)CCl
product: C=C(O)F.CC/C=C/Cl
barrier: 65 ± 1 kcal/mol
reaction energy: 16 ± 1 kcal/mol

reactant: C=C(F)OC(CC)CCl
product: C=C(F)OC(=C)CC.Cl
barrier: 66 ± 1 kcal/mol
reaction energy: 16 ± 1 kcal/mol

reactant: C=C(F)OC(CC)CCl
product: CCC(CCl)CC(=O)F
barrier: 66 ± 2 kcal/mol
reaction energy: -33 ± 1 kcal/mol

reactant: C=C(F)OC(CC)CCl
product: C[C@H]1[C@H](CCl)O[C@@]1(C)F
barrier: 92 ± 1 kcal/mol
reaction energy: -11 ± 1 kcal/mol

reactant: C=C1C(CC)=C=CSP1C#N
product: CCC1=C(C=S)C/C1=P\C#N
barrier: 46 ± 1 kcal/mol
reaction energy: -1 ± 1 kcal/mol

reactant: C=C1C(CC)=C=CSP1C#N
product: C=C1/C(=C/C)C=CSP1C#N
barrier: 53 ± 1 kcal/mol
reaction energy: -32 ± 1 kcal/mol

reactant: C=C1C(CC)=C=CSP1C#N
product: C=C1P=C=NC(C=S)=C1CC
barrier: 63 ± 1 kcal/mol
reaction energy: 24 ± 1 kcal/mol

reactant: C=C1C(CC)=C=CSP1C#N
product: CC1=C2C(=CSP1C#N)C2C
barrier: 65 ± 2 kcal/mol
reaction energy: 3 ± 1 kcal/mol

reactant: C[C@H]1O[C@H](Cl)NN(C)O1
product: CC1OC=NN(C)O1.Cl
barrier: 23 ± 1 kcal/mol
reaction energy: 6 ± 1 kcal/mol

reactant: C[C@H]1O[C@H](Cl)NN(C)O1
product: CC=O.CN=N.O=CCl
barrier: 28 ± 1 kcal/mol
reaction energy: 4 ± 1 kcal/mol

reactant: C=C=C(F)CO.FC1CC(Cl)=N1
product: C=C(/C(F)=C/O)[C@]1(Cl)C[C@H](F)N1
barrier: 30 ± 1 kcal/mol
reaction energy: -47 ± 1 kcal/mol

reactant: C=C=C(F)CO.FC1CC(Cl)=N1
product: C#C[C@](F)(CO)N1[C@@H](F)C[C@@H]1Cl
barrier: 31 ± 1 kcal/mol
reaction energy: -23 ± 1 kcal/mol

reactant: C=C=C(F)CO.FC1CC(Cl)=N1
product: OC/C(F)=C/CN1C(Cl)=CC1F
barrier: 36 ± 1 kcal/mol
reaction energy: -26 ± 1 kcal/mol

reactant: C=C=C(F)CO.FC1CC(Cl)=N1
product: C=C=C(F)COC1=NC(F)C1.Cl
barrier: 37 ± 1 kcal/mol
reaction energy: -10 ± 1 kcal/mol

reactant: C=C=C(F)CO.FC1CC(Cl)=N1
product: C=C[C@](F)(CO)[C@@]1(Cl)CC(F)=N1
barrier: 45 ± 1 kcal/mol
reaction energy: -44 ± 1 kcal/mol

reactant: C=C=C(F)CO.FC1CC(Cl)=N1
product: C=C[C@](F)(CO)[C@]1(Cl)CC(F)=N1
barrier: 46 ± 1 kcal/mol
reaction energy: -46 ± 1 kcal/mol